Calculated reaction path (electronic energies, gas phase; ±0.5 kcal/mol)

C/C=C1\C(=C\C)C1CC → CCC1=C2[C@H]1CC[C@H]2C

Start (Å)
C 1.46 0.64 -2.56
C 1.52 0.06 -1.18
C 0.67 0.40 -0.21
C 0.16 0.26 1.10
C 0.21 -0.30 2.30
C 1.23 -1.32 2.70
C -0.52 1.22 0.18
C -1.91 0.93 -0.38
C -2.15 -0.53 -0.73
H 1.30 -0.14 -3.31
H 2.40 1.14 -2.81
H 0.65 1.37 -2.64
H 2.29 -0.67 -0.97
H -0.53 -0.01 3.04
H 1.79 -1.00 3.58
H 0.75 -2.27 2.96
H 1.93 -1.50 1.89
H -0.32 2.27 0.36
H -2.05 1.55 -1.27
H -2.64 1.26 0.35
H -1.46 -0.86 -1.51
H -2.00 -1.17 0.14
H -3.16 -0.67 -1.09

Saddle point (Å), 62 kcal/mol above the start
C 0.24 0.87 2.86
C 0.99 0.43 1.65
C 0.56 -0.54 0.83
C 0.60 -1.18 -0.41
C 0.65 -0.59 -1.73
C 1.94 0.14 -2.08
C -0.61 -1.37 0.43
C -1.95 -0.66 0.04
C -1.85 0.67 -0.59
H 0.84 0.80 3.76
H -0.06 1.92 2.76
H -0.66 0.27 2.99
H 1.95 0.89 1.45
H 0.35 -1.29 -2.52
H 2.77 -0.55 -2.18
H 2.19 0.85 -1.29
H 1.83 0.69 -3.01
H -0.79 -2.32 0.92
H -2.53 -1.34 -0.58
H -2.47 -0.55 0.99
H -1.48 1.51 -0.02
H -0.21 0.15 -1.65
H -2.31 0.87 -1.55

Product (Å), 4 kcal/mol from the start
C 0.23 0.71 2.71
C 0.25 0.82 1.19
C 0.45 -0.49 0.52
C 0.32 -1.10 -0.63
C 0.70 -1.11 -2.06
C 1.89 -0.20 -2.34
C -0.82 -1.28 0.34
C -1.92 -0.21 0.37
C -1.17 1.13 0.61
H 1.21 0.42 3.10
H -0.05 1.66 3.16
H -0.50 -0.04 3.02
H 0.97 1.58 0.87
H 0.91 -2.14 -2.37
H 2.75 -0.51 -1.75
H 1.65 0.83 -2.08
H 2.17 -0.24 -3.39
H -0.99 -2.22 0.85
H -2.53 -0.16 -0.53
H -2.60 -0.43 1.20
H -1.72 1.80 1.27
H -0.17 -0.80 -2.63
H -1.03 1.65 -0.35

Bond lengths, start to saddle to product (Å; atoms in order): C9–H22 1.09, 2.02, 3.90; C2–C9 3.74, 3.63, 1.56; C5–H22 3.21, 1.14, 1.09


CC(C)C(N)CS → C=C(N)C(C)C.S (loss of hydrogen sulfide)

Start (Å)
C -0.06 -1.72 -1.24
C 0.54 -0.72 -0.25
C 1.65 0.08 -0.92
C -0.55 0.16 0.36
N -1.19 0.98 -0.66
C 0.02 1.07 1.44
S -1.24 2.03 2.33
H -0.45 -1.21 -2.12
H 0.70 -2.43 -1.58
H -0.87 -2.29 -0.78
H 0.97 -1.30 0.58
H 2.19 0.71 -0.21
H 2.38 -0.60 -1.38
H 1.24 0.71 -1.70
H -1.26 -0.52 0.86
H -1.84 1.62 -0.21
H -1.75 0.40 -1.28
H 0.61 0.50 2.15
H 0.66 1.83 0.98
H -1.87 0.98 2.88

Saddle point (Å), 74 kcal/mol above the start
C -0.35 -1.61 -1.04
C 0.51 -0.64 -0.24
C 1.77 -0.27 -1.02
C -0.28 0.61 0.14
N -0.89 1.30 -0.96
C 0.18 1.38 1.23
S -1.99 0.60 2.62
H -0.62 -1.19 -2.01
H 0.20 -2.54 -1.23
H -1.27 -1.87 -0.50
H 0.80 -1.12 0.69
H 2.43 0.36 -0.42
H 2.32 -1.17 -1.30
H 1.51 0.27 -1.93
H -1.17 0.24 0.94
H -1.33 2.16 -0.65
H -1.61 0.73 -1.38
H 0.86 0.95 1.95
H -0.10 2.41 1.36
H -1.09 -0.33 2.99

Product (Å), 12 kcal/mol from the start
C -0.34 -1.43 -0.83
C 0.71 -0.45 -0.31
C 1.84 -0.29 -1.33
C 0.12 0.90 0.04
N -0.57 1.52 -1.00
C 0.33 1.48 1.23
S -2.80 -0.44 2.33
H -0.71 -1.14 -1.81
H 0.11 -2.42 -0.94
H -1.18 -1.51 -0.15
H 1.13 -0.85 0.61
H 2.62 0.37 -0.95
H 2.29 -1.26 -1.54
H 1.47 0.12 -2.26
H -1.70 0.22 1.93
H -1.09 2.34 -0.72
H -1.13 0.91 -1.57
H 0.95 1.00 1.96
H -0.08 2.45 1.46
H -2.08 -1.28 3.09

Changing bonds at start, saddle and product (Å; atoms numbered as listed): C4–H15 1.10, 1.25, 2.71; C6–S7 1.82, 2.69, 3.83; S7–H15 2.95, 1.91, 1.34


C/N=N/B1CCC=N1 → C=NNB1CCC=N1 ([1,3] hydrogen shift)

Start (Å)
C 1.74 2.32 -1.91
N 0.46 1.66 -1.61
N 0.49 0.95 -0.61
B -0.25 0.09 0.20
C -0.33 -1.49 0.07
C -1.12 -1.83 1.35
C -1.38 -0.49 1.99
N -0.91 0.56 1.43
H 1.55 3.39 -1.93
H 2.03 2.02 -2.91
H 2.50 2.07 -1.18
H -0.86 -1.79 -0.83
H 0.65 -1.97 0.04
H -0.56 -2.47 2.04
H -2.06 -2.35 1.15
H -1.95 -0.43 2.92

Saddle point (Å), 61 kcal/mol above the start
C 1.43 2.85 -1.11
N 1.39 1.62 -0.46
N 0.13 1.36 -0.40
B -0.36 0.05 -0.04
C 0.26 -0.95 1.00
C -0.75 -2.11 0.93
C -1.78 -1.61 -0.05
N -1.62 -0.46 -0.59
H -0.01 2.65 -0.89
H 1.19 2.73 -2.16
H 2.30 3.47 -0.93
H 1.28 -1.25 0.73
H 0.32 -0.51 2.00
H -0.31 -3.04 0.56
H -1.21 -2.35 1.88
H -2.65 -2.23 -0.29

Product (Å), -22 kcal/mol from the start
C 1.67 2.86 -0.92
N 1.33 1.76 -0.37
N 0.11 1.25 -0.71
B -0.37 0.05 -0.17
C 0.31 -0.91 0.88
C -0.72 -2.06 0.93
C -1.83 -1.58 0.02
N -1.69 -0.47 -0.59
H -0.43 1.77 -1.39
H 1.03 3.39 -1.63
H 2.62 3.28 -0.65
H 1.30 -1.24 0.59
H 0.41 -0.42 1.85
H -0.32 -3.00 0.54
H -1.10 -2.27 1.92
H -2.73 -2.18 -0.12

Bond lengths, start to saddle to product (Å; atoms in order): C1–H9 1.09, 1.47, 2.41; N3–H9 2.97, 1.38, 1.01